[1,2] shift of a group, calculated (gas phase, no zero-point energy; closed-shell steps only; from a machine-learned potential)

(barrier, reaction energy; kcal/mol)
C/[NH+]=C\[BH-](C)Cl → CNC(C)BCl: 13 ± 1, -3 ± 1
C[Si@]1([O-])N=[S+]C[C@@H]1O → CN1SCC(O)[Si]1=O: 22 ± 1, -25 ± 1
CC(=O)C#CN=S → CC(=C=O)C#[N+][S-]: 24 ± 2, -31 ± 2
NCNNC#CC(S)Cl → NCNN[C]/C(Cl)=C\S: 35 ± 1, -5 ± 1
CCC(Cl)(CC)S/C(Cl)=N/C → CC[C-](CC)[S+](Cl)/C(Cl)=N/C: 46 ± 1, +37 ± 1
C[C@]1([SiH2]Cl)C[C@@H](N)C1=O → CC1([SiH2]Cl)C[CH-][NH2+]C1=O: 47 ± 1, +44 ± 1
O=[N+]([O-])OCCB(O)O → O=NOOCCB(O)O: 58 ± 2, +30 ± 1
C/C=N\OC#CCC → C/C=[N+](\[O-])C#CCC: 63 ± 1, +4 ± 1
O=[N+]([O-])CCO[N+](=O)[O-] → O=NOCCO[N+](=O)[O-]: 68 ± 1, +2 ± 1